Substituent effects on [R]CC=O with cyanide (addition), calculated (gas phase, no zero-point energy; relative to the pair in contact; closed-shell steps only; lowest routes found; from a machine-learned potential, ±0.7 kcal/mol)

R = chloromethyl: O=CCCCl.[C-]#N → N#CO[CH-]CCCl

barrier, kcal/mol
O=CCC(F)F.[C-]#N → N#CO[CH-]CC(F)F: 58.5
O=CCCCl.[C-]#N → N#CO[CH-]CCCl: 58.8
O=CCc1cccs1.[C-]#N → N#CO[CH-]Cc1cccs1: 61.9
O=CCc1ccc(F)cc1.[C-]#N → N#CO[CH-]Cc1ccc(F)cc1: 65.1
CC(C)(C)CC=O.[C-]#N → CC(C)(C)C[CH-]OC#N: 66.2